Computed reactions and their energies (gas phase, no zero-point energy; products apart; ±1.3 kJ/mol)

Reactions of CC(=O)C1C=CC=C1
- CC(=O)C1=CC=CC1: ΔE -24 kJ/mol
- C[C@]12O[C@@H]3C=C[C@H]1[C@@H]32: ΔE +178 kJ/mol
- C1=CCC=C1.C=C=O: ΔE +117 kJ/mol
- C=C(O)C1C=CC=C1: ΔE +51 kJ/mol

Reactions of ClC1C=CC=C1
- ClC1=CC=CC1: ΔE -13 kJ/mol